Easiest reactions found, calculated (gas phase, electronic energies; products apart; closed-shell steps only)

# CCC1NNC1=N
1. CCC=N.N=C=N; Ea = 194 ± 9 kJ/mol; energy change -54 ± 2 kJ/mol  (retro-[2+2] cycloaddition)
2. CCC1NN=C1N; Ea = 251 ± 2 kJ/mol; energy change -6 ± 2 kJ/mol  ([1,3] hydrogen shift)
3. CCC(C#N)NN; Ea = 313 ± 2 kJ/mol; energy change -58 ± 2 kJ/mol
4. CCC(=C=N)NN; Ea = 364 ± 2 kJ/mol; energy change +61 ± 2 kJ/mol